Easiest reactions found, calculated (gas phase, no zero-point energy; reactants and products apart; closed-shell steps only; from a machine-learned potential)

**CC#CCN=C=S.CN**
- CC1=C=CNC1=S.CN: activation energy 2.64 ± 0.03 eV   reaction energy 1.08 ± 0.09 eV


**CN.O=C(O)CCN=C=S**
- CN/C(S)=N\CCC(=O)O: activation energy 1.39 ± 0.03 eV   reaction energy -0.21 ± 0.03 eV  (addition)
- NC/C(S)=N\CCC(=O)O: activation energy 3.42 ± 0.03 eV   reaction energy -0.30 ± 0.03 eV  (addition)


**CN.S=C=NCc1cccs1**
- C[NH2+]/C([S-])=N/Cc1cccs1: activation energy 0.45 ± 0.03 eV   reaction energy -0.01 ± 0.03 eV  (addition)


**BC.FC(F)(F)c1ccc(CN=C=S)cc1**
- CB[C@]1(C(F)(F)F)C=C[C@@H](CN=C=S)C=C1: activation energy 1.66 ± 0.05 eV   reaction energy -0.09 ± 0.05 eV  (addition)
- CBC1C=C(CN=C=S)CC=C1C(F)(F)F: activation energy 1.68 ± 0.05 eV   reaction energy -0.21 ± 0.05 eV  (addition)


**BC.Fc1ccc(CN=C=S)cc1**
- CBC1C=C(CN=C=S)CC=C1F: activation energy 1.69 ± 0.04 eV   reaction energy -0.15 ± 0.04 eV  (addition)
- CBC1C=C(F)CC=C1CN=C=S: activation energy 1.85 ± 0.04 eV   reaction energy -0.12 ± 0.04 eV  (addition)


**BC.C#CCN=C=S**
- CB/C=C/CN=C=S: activation energy -0.07 ± 0.02 eV   reaction energy -2.38 ± 0.02 eV  (addition)
- C=C(BC)CN=C=S: activation energy -0.05 ± 0.02 eV   reaction energy -2.35 ± 0.02 eV  (addition)


**BC.Cc1ccc(CN=C=S)cc1**
- CBC1C=C(C)CC=C1CN=C=S: activation energy 1.66 ± 0.04 eV   reaction energy -0.18 ± 0.04 eV  (addition)


**BC.COc1ccc(CN=C=S)cc1**
- C[BH-]1[O+](C)C12C=CC(CN=C=S)C=C2: activation energy 1.93 ± 0.04 eV   reaction energy 0.12 ± 0.04 eV